Lowest calculated barriers found (gas phase, no zero-point energy; relative to separate molecules; products apart, ions in contact; closed-shell steps only; machine-learned potential)

Reactant: CC(O)(CN)N=C=C(Cl)Cl
Product: CC(=O)CN.N#CC(Cl)Cl
Reaction energy: -8.0 ± 0.7 kcal/mol
Barrier: 26.3 ± 0.7 kcal/mol

Reactant: CC(O)(CN)N=C=C(Cl)Cl
Product: C=C(O)CN.N#CC(Cl)Cl
Reaction energy: 1.9 ± 0.7 kcal/mol
Barrier: 28.8 ± 0.7 kcal/mol

Reactant: CC(O)(CN)N=C=C(Cl)Cl
Product: C/C(O)=N/C=C(Cl)Cl.C=N
Reaction energy: 3.5 ± 0.7 kcal/mol
Barrier: 47.3 ± 0.7 kcal/mol

Reactant: CC(O)(CN)N=C=C(Cl)Cl
Product: C/C(O)=N\C=C(Cl)Cl.C=N
Reaction energy: 2.5 ± 0.7 kcal/mol
Barrier: 48.2 ± 0.8 kcal/mol

Reactant: CC(O)(CN)N=C=C(Cl)Cl
Product: C/C(CN)=N/C(O)=C(Cl)Cl
Reaction energy: -10.4 ± 0.7 kcal/mol
Barrier: 52.9 ± 0.7 kcal/mol

Reactant: C=C(F)OC(=C)N(C)C=O
Product: C#CN(C)C=O.CC(=O)F
Reaction energy: 9.1 ± 0.7 kcal/mol
Barrier: 49.8 ± 0.7 kcal/mol

Reactant: C=C(F)OC(=C)N(C)C=O
Product: C=C=NC.O=CCC(=O)F
Reaction energy: 11.5 ± 0.7 kcal/mol
Barrier: 55.3 ± 0.7 kcal/mol

Reactant: C=C(F)OC(=C)N(C)C=O
Product: C#CF.CC(=O)N(C)C=O
Reaction energy: 26.8 ± 0.7 kcal/mol
Barrier: 65.0 ± 0.7 kcal/mol

Reactant: C=C(F)OC(=C)N(C)C=O
Product: C#CN(C)C=O.C=C(O)F
Reaction energy: 34.2 ± 0.7 kcal/mol
Barrier: 65.2 ± 0.7 kcal/mol

Reactant: C=C(F)OC(=C)N(C)C=O
Product: C=C1OC(C)(F)C(=O)N1C
Reaction energy: -34.5 ± 0.7 kcal/mol
Barrier: 80.8 ± 0.8 kcal/mol

Reactant: C=C(F)OC(=C)N(C)C=O
Product: C=C1OC(C)(F)CN1C=O
Reaction energy: -29.6 ± 0.7 kcal/mol
Barrier: 87.8 ± 0.7 kcal/mol

Reactant: C=C(F)OC(=C)N(C)C=O
Product: C=NC(=C)OC(=C)F.C=O
Reaction energy: 40.0 ± 0.7 kcal/mol
Barrier: 89.6 ± 0.7 kcal/mol

Reactant: C=C(F)OC(=C)N(C)C=O
Product: C#CF.C=C(O)N(C)C=O
Reaction energy: 45.2 ± 0.7 kcal/mol
Barrier: 97.0 ± 0.7 kcal/mol

Reactant: O=NC1NN1.SC1=NC12CO2
Product: O=N[C@@H]1NN1[C@]1(S)N[C@@]12CO2
Reaction energy: -21.0 ± 0.8 kcal/mol
Barrier: 34.4 ± 0.8 kcal/mol

Reactant: O=C1C=C[C]S1.S=C=C1SC1S
Product: O=C1C=CC(/C([S-])=C2/SC2S)=[S+]1
Reaction energy: -71.0 ± 2.2 kcal/mol
Barrier: 0.2 ± 2.2 kcal/mol

Reactant: CC[C@@H]1C[C@@]1(C)S
Product: CCCCC(C)=S
Reaction energy: -10.1 ± 0.5 kcal/mol
Barrier: 56.4 ± 0.5 kcal/mol

Reactant: CC[C@@H]1C[C@@]1(C)S
Product: CCC(C)C(C)=S
Reaction energy: -11.3 ± 0.5 kcal/mol
Barrier: 57.4 ± 0.5 kcal/mol

Reactant: C=C1OCCC(O)S1
Product: C=C(S)OCCC=O
Reaction energy: 12.2 ± 0.6 kcal/mol
Barrier: 51.0 ± 0.6 kcal/mol

Reactant: C=C1OCCC(O)S1
Product: C=CC(O)SC(C)=O
Reaction energy: -8.5 ± 0.6 kcal/mol
Barrier: 56.2 ± 0.6 kcal/mol

Reactant: C=C1OCCC(O)S1
Product: C=CC(O)SC(=C)O
Reaction energy: 11.0 ± 0.6 kcal/mol
Barrier: 77.2 ± 0.6 kcal/mol

Reactant: C=C1OCCC(O)S1
Product: O=C1CCCC(O)S1
Reaction energy: -24.1 ± 0.6 kcal/mol
Barrier: 77.7 ± 2.1 kcal/mol

Reactant: C=C1OCCC(O)S1
Product: C#CSC(O)CCO
Reaction energy: 28.1 ± 0.6 kcal/mol
Barrier: 80.3 ± 0.6 kcal/mol

Reactant: CN1C[C@@H](N)N([C@@H](O)Cl)N1
Product: CN1CC(N)N(C=O)N1.Cl
Reaction energy: -1.4 ± 0.7 kcal/mol
Barrier: 16.9 ± 0.7 kcal/mol

Reactant: CN1C[C@@H](N)N([C@@H](O)Cl)N1
Product: CN1CC(N)[NH+](C([O-])Cl)N1
Reaction energy: 16.1 ± 0.7 kcal/mol
Barrier: 38.8 ± 0.7 kcal/mol

Reactant: CN1C[C@@H](N)N([C@@H](O)Cl)N1
Product: CN(/C=C/N)NNC(O)Cl
Reaction energy: 15.4 ± 0.7 kcal/mol
Barrier: 76.5 ± 0.7 kcal/mol

Reactant: CN1C[C@@H](N)N([C@@H](O)Cl)N1
Product: CN1C=CN(C(O)Cl)N1.N
Reaction energy: 18.4 ± 0.7 kcal/mol
Barrier: 81.1 ± 0.7 kcal/mol

Reactant: CC(C)(C)O[P+](O)(O)OC[SiH3]
Product: CC(C)CO[P+](O)(O)OC[SiH3]
Reaction energy: 7.2 ± 0.8 kcal/mol
Barrier: 35.3 ± 0.8 kcal/mol

Reactant: CC(C)(C)O[P+](O)(O)OC[SiH3]
Product: C[SiH2]O[P+](O)(O)OC(C)(C)C
Reaction energy: -53.7 ± 0.8 kcal/mol
Barrier: 38.7 ± 0.8 kcal/mol

Reactant: CC(C)(C)O[P+](O)(O)OC[SiH3]
Product: CC(C)(C)O[SiH2]CO[PH+](O)O
Reaction energy: -0.2 ± 0.8 kcal/mol
Barrier: 48.5 ± 0.8 kcal/mol

Reactant: CN(C(Cl)Cl)C(C)(C)C
Product: C=C(C)C.CNC(Cl)Cl
Reaction energy: 17.4 ± 0.6 kcal/mol
Barrier: 71.3 ± 0.6 kcal/mol

Reactant: CN(C(Cl)Cl)C(C)(C)C
Product: CC(Cl)N(Cl)C(C)(C)C
Reaction energy: 13.4 ± 0.6 kcal/mol
Barrier: 90.7 ± 0.6 kcal/mol

Reactant: C/C=N/C(C)=O.CC1(N)CN1S
Product: C/C(O)=N/[C@@H](C)[C@@H]1N(S)[C@@]1(C)N
Reaction energy: -14.8 ± 0.8 kcal/mol
Barrier: 38.7 ± 0.8 kcal/mol

Reactant: C=C(C)C/N=C(/N)F
Product: C=C(C)CN=C=N.F
Reaction energy: 17.7 ± 0.6 kcal/mol
Barrier: 43.3 ± 0.6 kcal/mol

Reactant: C=C(C)C/N=C(/N)F
Product: C=C(C)CNC(=N)F
Reaction energy: -1.9 ± 0.6 kcal/mol
Barrier: 50.1 ± 0.6 kcal/mol

Reactant: C=C(C)C/N=C(/N)F
Product: CC1(C)CN1C(=N)F
Reaction energy: 9.7 ± 0.6 kcal/mol
Barrier: 65.8 ± 0.6 kcal/mol

Reactant: C=C(C)C/N=C(/N)F
Product: C[C@@H]1C[C@@H]1/N=C(/N)F
Reaction energy: 6.7 ± 0.6 kcal/mol
Barrier: 71.7 ± 0.6 kcal/mol

Reactant: C=C(C)C/N=C(/N)F
Product: CC1(F)CN=C(N)C1
Reaction energy: -18.7 ± 0.6 kcal/mol
Barrier: 75.8 ± 0.6 kcal/mol

Reactant: C=C(C)C/N=C(/N)F
Product: C#CC.C=NC(N)F
Reaction energy: 47.2 ± 0.6 kcal/mol
Barrier: 80.5 ± 0.6 kcal/mol

Reactant: N=C(N)CS.OCC(=S)C=S
Product: NC(=[NH2+])CS.O/C=C(\[S-])C=S
Reaction energy: -9.1 ± 0.8 kcal/mol
Barrier: 11.6 ± 0.8 kcal/mol

Reactant: N=C(N)CS.OCC(=S)C=S
Product: N=C(CS)NSCC(=S)CO
Reaction energy: -11.5 ± 0.8 kcal/mol
Barrier: 21.1 ± 0.8 kcal/mol

Reactant: N=C(N)CS.OCC(=S)C=S
Product: N=C(CS)NS/C=C(/S)CO
Reaction energy: -7.4 ± 0.8 kcal/mol
Barrier: 41.2 ± 0.8 kcal/mol